Calculated start, saddle point and product (electronic energies, gas phase; ±0.5 kcal/mol)

CC(F)([SiH3])C[SiH3] → C=C(C)[SiH3].F[SiH3]

Start (Å)
C -1.76 0.54 -0.20
C -0.34 0.29 0.27
F -0.45 -0.65 1.36
Si 0.49 1.81 1.04
C 0.52 -0.35 -0.82
Si 1.04 -2.12 -0.45
H -2.20 -0.39 -0.56
H -2.38 0.93 0.61
H -1.75 1.27 -1.01
H 1.83 1.42 1.49
H 0.60 2.85 0.00
H -0.32 2.31 2.17
H 1.45 0.22 -0.99
H -0.01 -0.34 -1.77
H 1.84 -2.57 -1.60
H 1.87 -2.20 0.76
H -0.13 -3.00 -0.32

Saddle point (Å), 25.8 kcal/mol above the start
C -1.73 0.52 -0.36
C -0.25 0.52 -0.17
F -0.15 -0.81 1.24
Si 0.52 1.72 1.05
C 0.56 -0.20 -1.09
Si 0.80 -1.89 0.00
H -2.07 -0.38 -0.87
H -2.27 0.64 0.57
H -1.96 1.38 -1.00
H 1.89 1.28 1.34
H 0.57 3.03 0.35
H -0.31 1.84 2.25
H 1.57 0.15 -1.24
H 0.07 -0.54 -2.00
H 1.54 -2.47 -1.17
H 1.86 -1.97 1.02
H -0.34 -2.83 0.06

Product (Å), -24.3 kcal/mol from the start
C -1.76 0.94 -0.96
C -0.26 0.88 -0.77
F 0.21 -1.23 1.80
Si 0.50 1.91 0.59
C 0.52 0.13 -1.55
Si 0.80 -2.63 1.31
H -2.08 0.28 -1.77
H -2.27 0.64 -0.05
H -2.08 1.96 -1.19
H 1.94 1.60 0.69
H 0.33 3.35 0.28
H -0.16 1.65 1.88
H 1.59 0.08 -1.41
H 0.10 -0.46 -2.36
H 1.41 -2.45 -0.02
H 1.82 -3.05 2.28
H -0.30 -3.60 1.25

Changing bonds at start, saddle and product (Å; atoms numbered as listed): C2–F3 1.43, 1.93, 3.36; C5–Si6 1.88, 2.03, 3.98; F3–Si6 2.76, 1.89, 1.59


CCC(=O)CCC(=O)Cl → CCC1(O)CC=C(Cl)O1

Start (Å)
O -1.86 0.90 1.68
C -1.04 1.76 1.66
C 0.10 1.90 0.69
C 0.11 0.74 -0.29
C 0.46 -0.57 0.40
O 1.11 -0.57 1.42
Cl -1.07 3.07 2.86
C -0.02 -1.84 -0.26
C 0.46 -1.97 -1.70
H 1.02 1.93 1.27
H -0.01 2.86 0.19
H 0.87 0.92 -1.06
H -0.85 0.65 -0.81
H 0.32 -2.67 0.35
H -1.11 -1.82 -0.23
H 0.07 -1.17 -2.33
H 1.55 -1.94 -1.75
H 0.13 -2.92 -2.12

Saddle point (Å), 45.5 kcal/mol above the start
O -1.41 0.58 1.66
C -0.87 1.68 1.57
C 0.04 2.02 0.57
C -0.04 0.97 -0.51
C 0.28 -0.31 0.20
O 1.17 -0.21 1.09
Cl -1.16 2.88 2.85
C -0.21 -1.64 -0.19
C 0.49 -2.09 -1.48
H 1.18 0.84 1.23
H 0.37 3.03 0.39
H 0.72 1.12 -1.28
H -1.02 0.88 -0.99
H -0.02 -2.34 0.62
H -1.28 -1.56 -0.35
H 0.30 -1.39 -2.30
H 1.57 -2.16 -1.34
H 0.12 -3.06 -1.78

Product (Å), 16.8 kcal/mol from the start
O -0.57 0.34 1.56
C -0.57 1.70 1.46
C -0.15 2.19 0.29
C 0.14 1.02 -0.60
C 0.16 -0.16 0.41
O 1.46 -0.48 0.81
Cl -1.12 2.53 2.84
C -0.51 -1.43 -0.04
C 0.16 -2.04 -1.26
H 1.89 0.33 1.09
H -0.09 3.23 0.03
H 1.10 1.07 -1.12
H -0.64 0.88 -1.35
H -0.49 -2.12 0.80
H -1.56 -1.20 -0.25
H 0.13 -1.37 -2.11
H 1.20 -2.28 -1.05
H -0.35 -2.96 -1.55

Bond lengths, start to saddle to product (Å; atoms in order): C3–H10 1.09, 1.77, 2.88; O1–C5 3.03, 2.39, 1.46; O6–H10 2.51, 1.06, 0.96